Computed reactions and their energies (gas phase, electronic energies; products apart; closed-shell steps only; ±0.6 kcal/mol)

C=[C:1]([NH2:2])[N:3]=C=[C:4](C)C(C)C → C=[C:1]=[NH:2].CC(C)[CH:4](C)C#[N:3] (fragmentation): broken C1–N3, N2–H5; formed C4–H5; reaction energy +0.8 kcal/mol

CC(C)[C:4](C)=C=[N:3][C:2](N)=[CH2:1] → CC(C)[CH:4](C)C#[N:3].N[C:2]#[CH:1] (fragmentation): broken C1–H5, C2–N3; formed C4–H5; reaction energy +14.9 kcal/mol

CC(=[C:2]=NC(N)=[CH2:1])[CH:3](C)C → CC1=[C:2](/N=C(/N)[CH3:1])[C:3]1(C)C (rearrangement): broken C3–H4; formed C1–H4, C2–C3; reaction energy +9.9 kcal/mol

C[C:2](=C=NC(N)=[CH2:1])[CH:3](C)C → C[C:2]#C/N=C(/N)[CH2:1][CH:3](C)C ([1,5] shift of a group): broken C2–C3; formed C1–C3; reaction energy -3.2 kcal/mol

C=[C:1]=C(BC)C(CC)=[CH2:2] → C=[C:1]1C(BC)=C(CC)[CH2:2]1 (ring closure (ring of 4)): formed C1–C2; reaction energy -4.8 kcal/mol

C=C(CC)C(=[C:1]=C)[BH:2]C → C=C(CC)/C([CH:1]=C)=[B:2]\C ([1,3] hydrogen shift): broken B2–H3; formed C1–H3; reaction energy +7.2 kcal/mol

CBC(=C=[CH2:1])C(CC)=[CH2:2] → CB/C(C#[CH:1])=C(\CC)[CH3:2] ([1,5] hydrogen shift): broken C1–H3; formed C2–H3; reaction energy +0.3 kcal/mol

C=C(C[CH3:4])[C:3](BC)=[C:2]=[CH2:1] → C=C1C[CH2:4][C@@H:2]2[CH2:1][C@:3]12BC (rearrangement): broken C4–H5; formed C1–C3, C2–C4, C2–H5; reaction energy -19.8 kcal/mol

CBC(C(CC)=[CH2:3])=[C:2]=[CH2:1] → CBC1=C(CC)[CH2:3][CH:1]=[CH:2]1 (rearrangement): broken C1–H4; formed C1–C3, C2–H4; reaction energy -30.5 kcal/mol

C=C=C(BC)[C:1](C[CH3:3])=[CH2:2] → C=C=C(BC)[C:1]1([CH3:2])C[CH2:3]1 (rearrangement): broken C3–H4; formed C1–C3, C2–H4; reaction energy +7.9 kcal/mol

COCO[C:1](C)([OH:2])[F:3] → COCO[C:1](C)=[O:2].[FH:3] (loss of hydrogen fluoride): broken C1–F3, O2–H4; formed F3–H4; reaction energy +1.4 kcal/mol

C[O:1][CH2:2][O:3][C:4](C)(F)[OH:5] → C[C:4](F)=[O:5].C[OH:1].[CH2:2]=[O:3] (fragmentation): broken O1–C2, O3–C4, O5–H6; formed O1–H6; reaction energy +24.9 kcal/mol

COC[O:1][C:2](C)(F)[OH:3] → COC[OH:1].C[C:2](F)=[O:3] (fragmentation): broken O1–C2, O3–H4; formed O1–H4; reaction energy +7.0 kcal/mol

COCO[C:1](O)([CH3:2])[F:3] → COCO[C:1](O)=[CH2:2].[FH:3] (loss of hydrogen fluoride): broken C1–F3, C2–H4; formed F3–H4; reaction energy +27.7 kcal/mol

COCO[C:1](F)([CH3:2])[OH:3] → COCO[C:1](F)=[CH2:2].[OH2:3] (loss of water): broken C1–O3, C2–H4; formed O3–H4; reaction energy +34.3 kcal/mol

CC(O)(F)[O:4][CH2:3][O:2][CH3:1] → CC(O)(F)[O:4][CH3:1].[O:2]=[CH2:3] (loss of formaldehyde): broken C1–O2, C3–O4; formed C1–O4; reaction energy +16.8 kcal/mol

CC[CH:2](/C(=C\[CH3:1])CO)[O:3]CN → CC/[CH:2]=C(\C=[CH2:1])CO.NC[OH:3] (fragmentation): broken C1–H4, C2–O3; formed O3–H4; reaction energy +14.8 kcal/mol

CCC(OCN)/[C:2](C[OH:3])=[CH:1]\C → CC[C@H](OCN)[C@@:2]1([CH2:1]C)C[O:3]1 (rearrangement): broken O3–H4; formed C1–H4, C2–O3; reaction energy +7.7 kcal/mol

C/[CH:1]=[C:2](/CO)C(C[CH3:3])OCN → C[C@@H:1]1[C@H:2](CO)[C@@H](OCN)C[CH2:3]1 (rearrangement): broken C3–H4; formed C1–C3, C2–H4; reaction energy -12.4 kcal/mol